Easiest computed reactions found for CN(C)/C=C/C(F)(F)F, by partner (gas phase, no zero-point energy; relative to separate molecules; closed-shell steps only; from a machine-learned potential, ±4 kJ/mol)

barrier and reaction energy in kJ/mol
hydrogen chloride → CN(C)C(Cl)CC(F)(F)F   29   -68
formonitrile oxide → CN(C)[C@@H]1ON=C[C@H]1C(F)(F)F   39   -181
diazomethane → CN(C)[C@@H]1N=NC[C@H]1C(F)(F)F   73   -136
vinyl alcohol → CN(C)C(CC=O)CC(F)(F)F   86   -106
cyclopentadiene → CN(C)[C@@H]1[C@@H](C(F)(F)F)[C@H]2C=C[C@@H]1C2   101   -89
imidazole → CN(C)[C@@H](CC(F)(F)F)[C@@H]1C=NC=N1   109   -4
methanethiol → CSC(CC(F)(F)F)N(C)C   122   -71
nitric acid → CN(C)[C@@H]1ON(O)O[C@H]1C(F)(F)F   122   -14
ethanol → CCOC(CN(C)C)C(F)(F)F   283   -34
trimethylphosphine → CN(C)C(CP(C)C)CC(F)(F)F   286   -66